Isomers, calculated energies in kcal/mol (gas phase, electronic energies; best shapes found; ±0.6 kcal/mol)

CC(=O)S[C@@](C)(N)[C@H](C)O < C[C@H](O)[C@](C)(N)CC(O)=S < C=C(O)S[C@@](C)(N)[C@H](C)O
0.0, 4.7, 18.1

C=C1CN=C1SC(S)C#N < C=C1CN(/N=C/C=S)C1=S < S=C=C1CN=N/C(=C/S)C1 < C=C1CN(N=C=CS)C1=S < C=C1CN=C1SN=C=CS
0.0, 12.8, 13.4, 31.3, 33.5

CC(C)(CS)CNO < CC(C)(S)CCNO < CCC(C)(S)CNO
0.0, 0.4, 0.6

CCC[SiH](C)OC < CCC(C)[SiH2]OC < CCC(OC)[SiH2]C
0.0, 12.5, 43.5

CC/C=N/N=C(C)C < CC/C=N\N=C(C)C < CCC1N=NC1(C)C
0.0, 1.5, 13.2

C/C(N)=C/C=N/O < CC(N)=C=CNO < CC([NH3+])=C=C[N-]O
0.0, 36.4, 70.4

C=C=C1C[SiH2]C(O)=C(OC)N1 < C=C1[C-]2C[SiH2]C1(O)C(OC)=[NH+]2 < C=C=C1C[SiH2]C(O)=C([OH+]C)[N-]1
0.0, 34.1, 52.0

CC1([SiH2]S)CCC=C1O < C[SiH2]C1(S)CCCC1=O < C[SiH2]C1(S)CCC=C1O < CC/C=C(/O)C(=S)[SiH2]C < C[SiH2]C(S)CCC=C=O < C[SiH2]C(=S)CC/C=C/O
0.0, 3.1, 13.6, 25.8, 28.5, 33.9

C=C1CNO[SiH2]C1CC < C=C1CNOC1([SiH3])CC < CC/C([SiH3])=C(\C)CN=O
0.0, 36.9, 47.3

CC1NC(=O)OCS1 < NC1CC(=O)OCS1 < O=C1CC(SCO)N1 < O[C@@]12C[C@@H](N1)SCO2 < C=C(O)OCSC=N < OC1(OCS)CC=N1
0.0, 6.5, 20.1, 32.4, 36.5, 45.9